Lowest calculated barriers found (electronic energies, gas phase; reactants and products apart; machine-learned potential, ±0.8 kcal/mol)

reaction, reaction energy, barrier (kcal/mol)
CS(=O)CC(=O)F.NN -> CS(=O)CC(=O)NN.F | -19.2 | 24.1
C=CC=C.CC(=O)CCC(=O)F -> CC1(CCC(=O)F)CC=CCO1 | -19.4 | 32.7
C=CC=C.CC(=O)CCC(=O)F -> C=C=CCC(C)(O)CCC(=O)F | 3.7 | 49.6
C=CC=C.CC(=O)CCC(=O)F -> C=C/C=C/C(C)(O)CCC(=O)F | -11.0 | 76.6